Ring closure (ring of 6), calculated barrier (gas phase, no zero-point energy; closed-shell steps only)

barrier in kJ/mol
BO/C(C=C)=C(/F)C=C | C=CC1=[O+][BH2-]CC=C1F | 88 ± 3
C#CC(/C(C)=C/C)=C(\C)C=C | C#CC1=C(C)C(C)CC=C1C | 125 ± 2
C=C(Br)/N=C(\C)C(=C)C | CC1=C(C)N=C(Br)CC1 | 206 ± 9
C=C/C(N)=C\C#N | NC1=CCN=C=C1 | 246 ± 2
N=C(O)C(F)=C=C=S | OC1=C(F)C#CSN1 | 261 ± 3